Loss of ammonia, calculated reaction energy and barrier (electronic energies, gas phase; products apart; closed-shell steps only; machine-learned potential)

reaction energy, barrier in kJ/mol
CCC(N)/C(C)=C(\C)O | C=C(O)/C(C)=C/CC.N | +50 ± 3 | 230 ± 3
NC1NOCC(=O)O1 | N.O=C1CON=CO1 | +54 ± 2 | 241 ± 2
C[C@@]1(/C=N/N)C[C@]1(S)C#CCl | C[C@@]1(C#N)C[C@]1(S)C#CCl.N | -73 ± 3 | 255 ± 3
CCC(N)/C(C)=C(\C)O | CC/C=C(/C)C(C)=O.N | +12 ± 3 | 255 ± 3
N=C(N)C=O | N.N#CC=O | +85 ± 1 | 273 ± 1
C=C1CC(ON)C(N)=N1 | C=C1CC(=O)C(N)=N1.N | -155 ± 3 | 284 ± 3
CCCN(N)C(N)F | CC/C=N/C(N)F.N | -36 ± 2 | 291 ± 9
N=C(O)CCCN | C=CCC(=N)O.N | +60 ± 2 | 297 ± 2
CC[C@@H](NN)[C@H](Cl)OC | CCC(=N)C(Cl)OC.N | -57 ± 3 | 299 ± 3
C[C@@H]1CN=CC[C@@H]1CCN | C=C[C@H]1CC=NC[C@H]1C.N | +55 ± 3 | 309 ± 3
NNC(F)F | N.N=C(F)F | -40 ± 1 | 346 ± 2
CCC(N)(CN)CS | C/C=C(\CN)CS.N | +68 ± 2 | 360 ± 2